Computed activation energies (gas phase, electronic energies; relative to separate molecules; closed-shell steps only; from a machine-learned potential)

reactant: CC(=S)CCF.FC1C=NCC1
product: CC(S)(CCF)N1C=C(F)CC1
barrier: 27 ± 1 kcal/mol

reactant: CC(=S)CCF.FC1C=NCC1
product: C[C@](S)(CCF)[C@@H]1C[C@@H](F)C=N1
barrier: 53 ± 1 kcal/mol

reactant: C=CC(=O)OC(=O)F
product: O=C=CCOC(=O)F
barrier: 32 ± 1 kcal/mol

reactant: C=CC(=O)OC(=O)F
product: O=C=CCF.O=C=O
barrier: 45 ± 1 kcal/mol

reactant: C=CC(=O)OC(=O)F
product: O=C1C=CC(O)(F)O1
barrier: 80 ± 1 kcal/mol

reactant: C=CC(=O)OC(=O)F
product: C=C=C(O)OC(=O)F
barrier: 81 ± 1 kcal/mol

reactant: CN1C(SN)CC1(C)C
product: C=CSN.CN=C(C)C
barrier: 60 ± 2 kcal/mol

reactant: CN1C(SN)CC1(C)C
product: C/N=C\SN.C=C(C)C
barrier: 66 ± 2 kcal/mol

reactant: CN1C(SN)CC1(C)C
product: CN1SC(N)CC1(C)C
barrier: 73 ± 1 kcal/mol

reactant: CSC(C)(N)/C(O)=N/C(=N)N
product: CSC(C)(N)C(=O)N=C(N)N
barrier: 1 ± 1 kcal/mol

reactant: CSC(C)(N)/C(O)=N/C(=N)N
product: CS[C@]1(N)C[C@]1(O)N=C(N)N
barrier: 62 ± 1 kcal/mol

reactant: C=CC(=N)C(C)(C)CCF
product: CC(C)=CCF.CC=C=N
barrier: 71 ± 1 kcal/mol

reactant: C=CC(=N)C(C)(C)CCF
product: C=C.CC(C)(C#N)CCF
barrier: 99 ± 1 kcal/mol

reactant: C=CC(=N)C(C)(C)CCF
product: CC1(C)C(=N)CCC1CF
barrier: 101 ± 1 kcal/mol

reactant: C=CC(=N)C(C)(C)CCF
product: C=CC#N.CC(C)CCF
barrier: 101 ± 1 kcal/mol

reactant: C=CC(=N)C(C)(C)CCF
product: CC1(CCF)CCCC1=N
barrier: 106 ± 1 kcal/mol

reactant: C/C=C(\C(C)=O)C(S)Cl
product: C=C/C(=C(/C)O)C(S)Cl
barrier: 32 ± 1 kcal/mol

reactant: C/C=C(\C(C)=O)C(S)Cl
product: C/C=C(/C=S)C(C)=O.Cl
barrier: 34 ± 1 kcal/mol

reactant: C/C=C(\C(C)=O)C(S)Cl
product: CC=C=C(C)O.S=CCl
barrier: 50 ± 1 kcal/mol

reactant: C/C=C(\C(C)=O)C(S)Cl
product: CC[C@]1(C(C)=O)S[C@H]1Cl
barrier: 57 ± 1 kcal/mol

reactant: C/C=C(\C(C)=O)C(S)Cl
product: C=C(O)/C(=C\C)C(S)Cl
barrier: 67 ± 1 kcal/mol

reactant: C/C=C1/CCN2CC12
product: C/C=C1/CCN=C1C
barrier: 57 ± 2 kcal/mol

reactant: C/C=C1/CCN2CC12
product: C/C=C1/CC=NC1C
barrier: 64 ± 1 kcal/mol

reactant: C/C=C1/CCN2CC12
product: C=NC/C=C1\CC1C
barrier: 64 ± 1 kcal/mol

reactant: C/C=C1/CCN2CC12
product: C=CC1=CN(C)CC1
barrier: 72 ± 1 kcal/mol

reactant: C/C=C1/CCN2CC12
product: C/C=C1/[CH-]C[NH+]2CC12
barrier: 94 ± 1 kcal/mol

reactant: C=C1CC[C@H](S)[C@](C)(O)O1
product: CC(=O)CCC(S)C(C)=O
barrier: 33 ± 1 kcal/mol

reactant: C=C1CC[C@H](S)[C@](C)(O)O1
product: C=C(O)CCC(S)C(C)=O
barrier: 47 ± 1 kcal/mol

reactant: C=C1CC[C@H](S)[C@](C)(O)O1
product: C=C(O)CCC(S)C(=C)O
barrier: 62 ± 1 kcal/mol

reactant: C=C1CC[C@H](S)[C@](C)(O)O1
product: C=C1CCC(S)C(=C)O1.O
barrier: 71 ± 1 kcal/mol

reactant: C=C1CC[C@H](S)[C@](C)(O)O1
product: C=C(O)CC/C(S)=C(/C)O
barrier: 72 ± 1 kcal/mol

reactant: C=C1CC[C@H](S)[C@](C)(O)O1
product: C=C(CCCS)OC(C)=O
barrier: 85 ± 1 kcal/mol

reactant: C=C1CC[C@H](S)[C@](C)(O)O1
product: C=C=CCC(S)C(C)(O)O
barrier: 88 ± 1 kcal/mol